Computed barriers and reaction energies (electronic energies, gas phase; reactants and products apart; closed-shell steps only)

CC1(C)C[NH:1]C1[SH:2] → CC1(C)C[NH2+:1]C1[S-:2] ([1,3] hydrogen shift): broken S2-H3; formed N1-H3; Ea = 124 ± 2 kJ/mol; ΔE 66 ± 2 kJ/mol

CC1(C)C[NH:1][CH:2]1[SH:3] → CC(C)(C[NH2:1])[CH:2]=[S:3] (rearrangement): broken N1-C2, S3-H4; formed N1-H4; Ea = 223 ± 2 kJ/mol; ΔE -27 ± 2 kJ/mol

C[C:1]1(C)CN[CH:2]1[SH:3] → C[CH:1](C)CN[CH:2]=[S:3] (rearrangement): broken C1-C2, S3-H4; formed C1-H4; Ea = 269 ± 2 kJ/mol; ΔE -81 ± 2 kJ/mol

C[C@@](N)(F)C1=C[C@H:1](C)[N:2]1C → CC(N)(F)C(/C=[CH:1]/C)=[N:2]\C (ring opening): broken C1-N2; Ea = 123 ± 3 kJ/mol; ΔE -43 ± 3 kJ/mol

C[C@H]1C=C([C@:1](C)([NH2:2])[F:3])N1C → CC1C=C([C:1](C)=[NH:2])N1C.[FH:3] (loss of hydrogen fluoride): broken C1-F3, N2-H4; formed F3-H4; Ea = 170 ± 3 kJ/mol; ΔE 53 ± 3 kJ/mol

C[C@H]1C=C([C@@:1](N)([CH3:2])[F:3])N1C → CC1C=C([C:1](N)=[CH2:2])N1C.[FH:3] (loss of hydrogen fluoride): broken C1-F3, C2-H4; formed F3-H4; Ea = 186 ± 3 kJ/mol; ΔE 70 ± 3 kJ/mol

C[C@H]1C=[C:1]([C@](C)(N)F)[N:2]1[CH3:3] → C[C@@H](/C=[CH:1]/[C@](C)(N)F)[N:2]=[CH2:3] (rearrangement): broken C1-N2, C3-H4; formed C1-H4; Ea = 299 ± 9 kJ/mol; ΔE -47 ± 3 kJ/mol

CC1N(C)[B:1](C)[CH2:2][CH2:3]1 → CC(N(C)[BH:1]C)[CH:3]=[CH2:2] (rearrangement): broken B1-C2, C3-H4; formed B1-H4; Ea = 320 ± 3 kJ/mol; ΔE 119 ± 2 kJ/mol

CC1C[CH2:3][B:2]([CH3:1])N1C → CC(C[CH3:3])N(C)[B:2]=[CH2:1] (rearrangement): broken C1-H4, B2-C3; formed C3-H4; Ea = 346 ± 2 kJ/mol; ΔE 191 ± 2 kJ/mol

CB1CC[CH:1]([CH3:2])[N:3]1C → CB(CC[CH:1]=[CH2:2])[NH:3]C (rearrangement): broken C1-N3, C2-H4; formed N3-H4; Ea = 366 ± 2 kJ/mol; ΔE 70 ± 2 kJ/mol

CB1CC[CH:1](C)[N:2]1[CH3:3] → CB(CC[CH2:1]C)[N:2]=[CH2:3] (rearrangement): broken C1-N2, C3-H4; formed C1-H4; Ea = 393 ± 9 kJ/mol; ΔE 93 ± 2 kJ/mol

CB1C[CH2:1][CH:2](C)[N:3]1C → CB(C/[CH:1]=[CH:2]\C)[NH:3]C (rearrangement): broken C1-H4, C2-N3; formed N3-H4; Ea = 419 ± 2 kJ/mol; ΔE 54 ± 2 kJ/mol

C[C:3](C)([N:2]=[CH2:1])[O:4][PH2:5] → C[C:3](C)=[N+:2]([CH3:1])[PH:5][O-:4] (rearrangement): broken C3-O4, P5-H6; formed C1-H6, N2-P5; Ea = 137 ± 2 kJ/mol; ΔE -40 ± 2 kJ/mol

C=[N:1]C(C)(C)O[PH2:2] → [CH2-][N+:1]1=[PH2:2]OC1(C)C (ring closure (ring of 4)): formed N1-P2; Ea = 139 ± 2 kJ/mol; ΔE 135 ± 2 kJ/mol

C=N[C:1](C)([CH3:2])[O:3]P → C=N[C:1](C)=[CH2:2].P[OH:3] (fragmentation): broken C1-O3, C2-H4; formed O3-H4; Ea = 217 ± 2 kJ/mol; ΔE 79 ± 2 kJ/mol

C/[CH:3]=N/[N:4]=C\Cl.FC[C:2]#[CH:1] → C[CH:3]1N=[N+:4]([CH-]Cl)[CH:1]=[C:2]1CF ([3+2] cycloaddition): formed C1-N4, C2-C3; Ea = 117 ± 3 kJ/mol; ΔE -117 ± 3 kJ/mol

C/[CH:3]=[N:4]/N=C\Cl.F[CH2:2]C#[CH:1] → C[CH:3]([CH:1]=C=[CH:2]F)[NH:4]/N=C\Cl (addition): broken C2-H5; formed C1-C3, H5-N4; Ea = 127 ± 3 kJ/mol; ΔE -84 ± 3 kJ/mol

CC[C@H](CF)[C@@:1]1(C)[CH2:2][C@@H:3]1C → CCC(CF)[C:1](C)=[C:3](C)[CH3:2] (rearrangement): broken C1-C2, C3-H4; formed C2-H4; Ea = 287 ± 3 kJ/mol; ΔE -27 ± 3 kJ/mol